Loss of methane, calculated (gas phase, electronic energies; products apart; closed-shell steps only; ±0.6 kcal/mol)

barrier, reaction energy in kcal/mol
- CC(=O)CCS(=O)(=O)O → C.O=C1CCS(=O)(=O)O1: 69, 9
- CN(C=O)[Si@]1(O)O[C@H]1O → C.O=C=N[Si@]1(O)O[C@H]1O: 99, -4
- CC1=C(C)C(C)SN1 → C.Cc1csnc1C: 75, -12
- CCC(C)/C(O)=C\S → C.CC/C=C(\O)C=S: 67, 10
- C=C/C(=C/N)SC → C.C=CC(=S)C=N: 66, 19
- CC(C)=C(O)P(C)C → C.CC(=C=O)P(C)C: 84, 9